Loss of hydrogen bromide, calculated reaction energy (gas phase, no zero-point energy; products apart, ions in contact; closed-shell steps only; from a machine-learned potential, ±0.6 kcal/mol)

reaction energy in kcal/mol
CC(Br)/C=C/F → Br.C=C/C=C/F: 18.9
CC[C@]1(Br)COCO[C@H]1Cl → Br.C/C=C1/COCOC1Cl: 20.0
C=C[C@]1(NC)C[C@]1(C)Br → Br.C=CC1(NC)C=C1C: 40.0
NC1=[NH+]SC[BH-]1Br → Br.NC1=NSCB1: 40.5
CCP(Br)CCOC → Br.CC/P=C/COC: 43.2
C/C(O)=[O+]/CBr → Br.C=[O+]C(C)=O: 22.3
CC[C@](C)(Br)[C@](N)(O)CCO → Br.C=C(CC)C(N)(O)CCO: 20.8
C#C[C@H](C)[C@@](C)(Br)[C@H](C)N → Br.C#C[C@H](C)C(=C)[C@H](C)N: 23.7
CCO[C@H]1OO[C@]1(C)Br → Br.C=C1OOC1OCC: 24.1
C/N=C(\Br)C(Cl)CBr → Br.C=C(Cl)/C(Br)=N/C: 20.8
C=C(F)C(=C=N)C(S)(Br)CO → Br.C=C(F)C1C(=N)OCC1=S: -9.7
C[SiH](C)SC(Br)CN → Br.C[SiH](C)S/C=C/N: 15.4